Calculated barriers (gas phase, electronic energies; closed-shell steps only)

Reactions of O=C=C1CCC(=S)C1=O

| product | barrier (kcal/mol) | kind |
|---|---|---|
| C=C1SC(=O)C(=C)C1=O | 66 ± 1 | [3,3] sigmatropic shift |
| O=C1C(C#[O+])=CCC1[S-] | 73 ± 1 | hydrogen shift |
| O=C[C@]12C[C@H]1C(=S)C2=O | 92 ± 2 |  |
| O=C=C1CC=C([S-])C1=[OH+] | 108 ± 1 | [1,4] hydrogen shift |

---

Reactions of CC(N)(F)C(F)=S

| product | barrier (kcal/mol) | kind |
|---|---|---|
| C=C(N)C(F)=S.F | 45 ± 1 | loss of hydrogen fluoride |
| CC(=N)C(F)=S.F | 47 ± 1 | loss of hydrogen fluoride |
| C[C@]1(F)S[C@]1(N)F | 54 ± 1 |  |
| C[C@]1(F)N[C@@]1(F)S | 62 ± 1 |  |
| CC1(F)NC1=S.F | 63 ± 1 | loss of hydrogen fluoride |

---

Reactions of COC(N)N(C)CN

| product | barrier (kcal/mol) | kind |
|---|---|---|
| CN(C=N)CN.CO | 42 ± 1 | loss of methanol |
| C=N.CNC(N)OC | 58 ± 1 |  |
| COC.N/C=N\CN | 97 ± 1 |  |

---

Reactions of C[C@H]1N2COC=C[C@]12F

| product | barrier (kcal/mol) | kind |
|---|---|---|
| C=NC(C)/C(F)=C\C=O | 29 ± 1 |  |
| C[CH-][N+]1=C(F)C=COC1 | 50 ± 2 | ring opening |
| CC1N=COCC=C1F | 56 ± 1 |  |
| C=N[C@@]1(F)[C@H](C)[C@H]1C=O | 62 ± 1 |  |
| C=CC1(F)C=COCN1 | 67 ± 1 |  |